Loss of isocyanic acid, calculated (electronic energies, gas phase; products apart; closed-shell steps only; ±3 kJ/mol)

reaction energy in kJ/mol
- N#COC1(O)NOCO1 → N=C=O.OC1=NOCO1: -70
- O=C=NC1(F)CCC1 → FC1=CCC1.N=C=O: 108
- NC(=O)SC(=O)OCSNO → N=C=O.O=C(S)OCSNO: 61
- N#COC1(O)NOCO1 → N=C=O.O=C1NOCO1: -124
- CC(C)(N)CCC(N)=O → CCC(C)(C)N.N=C=O: 72